Calculated reactions, lowest barriers found (gas phase, no zero-point energy; products apart; closed-shell steps only; machine-learned potential)

C=C(C)OC#CC(C)F
- C#CC.CC(F)C=C=O: ΔE = -1.2 ± 0.6 kcal/mol, barrier 43.4 ± 0.6 kcal/mol
- CC1=[O+][C-]=C(C(C)F)C1: ΔE = 12.8 ± 0.6 kcal/mol, barrier 45.2 ± 0.6 kcal/mol
- C=C=C.CC(F)C=C=O: ΔE = 0.2 ± 0.7 kcal/mol, barrier 46.5 ± 0.6 kcal/mol
- C=CC#COC(=C)C.F: ΔE = 12.2 ± 0.6 kcal/mol, barrier 60.8 ± 0.6 kcal/mol
- C=C=C.CC(F)C#CO: ΔE = 33.5 ± 0.6 kcal/mol, barrier 73.2 ± 0.6 kcal/mol

C[C@]1(C(=O)Cl)OC[C@@H]1Cl
- C[C@]1(Cl)C(=O)OC[C@@H]1Cl: ΔE = -28.8 ± 0.6 kcal/mol, barrier 57.4 ± 0.6 kcal/mol
- C=C(C(=O)Cl)C(Cl)CO: ΔE = -6.9 ± 0.6 kcal/mol, barrier 66.2 ± 0.6 kcal/mol
- C=CCl.CC(=O)C(=O)Cl: ΔE = 7.7 ± 0.6 kcal/mol, barrier 66.8 ± 0.6 kcal/mol
- CC1(C(=O)Cl)C=CO1.Cl: ΔE = 22.1 ± 0.6 kcal/mol, barrier 71.4 ± 0.6 kcal/mol
- C/C(=C\Cl)C(=O)Cl.C=O: ΔE = 9.1 ± 0.6 kcal/mol, barrier 73.1 ± 0.6 kcal/mol
- C[C@]1(Cl)OC[C@H](Cl)C1=O: ΔE = -13.8 ± 0.6 kcal/mol, barrier 76.8 ± 0.6 kcal/mol

CC/N=C(\C)S
- CCNC(C)=S: ΔE = -13.2 ± 0.4 kcal/mol, barrier 29.7 ± 0.5 kcal/mol
- C.CCN=C=S: ΔE = -0.1 ± 0.4 kcal/mol, barrier 79.1 ± 0.5 kcal/mol

S[C@H]1CC=C=N[C@@H]1Cl
- [S-][C@H]1CCC#[N+][C@@H]1Cl: ΔE = 16.4 ± 2.1 kcal/mol, barrier 26.3 ± 0.6 kcal/mol
- C#C/N=C/Cl.C=CS: ΔE = 24.7 ± 0.6 kcal/mol, barrier 47.0 ± 0.6 kcal/mol

CO/C(=C(/C)Br)C(C)N
- C=C(Br)/C(=C/C)OC.N: ΔE = 12.6 ± 0.6 kcal/mol, barrier 54.7 ± 0.6 kcal/mol
- Br.C=C=C(OC)C(C)N: ΔE = 29.9 ± 0.7 kcal/mol, barrier 67.6 ± 0.6 kcal/mol
- C=C/C(OC)=C(\C)Br.N: ΔE = 12.7 ± 0.6 kcal/mol, barrier 70.0 ± 0.6 kcal/mol
- C.C=C(Br)/C(=C/N)OC: ΔE = 12.7 ± 0.6 kcal/mol, barrier 71.4 ± 0.6 kcal/mol
- CO[C@]1([C@H](C)Br)N[C@@H]1C: ΔE = 5.7 ± 0.6 kcal/mol, barrier 72.2 ± 0.7 kcal/mol
- CC=N.C[OH+]/[C-]=C(/C)Br: ΔE = 84.2 ± 0.6 kcal/mol, barrier 77.8 ± 0.6 kcal/mol

CC1=CC(O)=C=C1
- CC1=CC(=O)C=C1: ΔE = -71.6 ± 2.0 kcal/mol, barrier 11.1 ± 2.0 kcal/mol
- CC1=C=CC(O)=C1: ΔE = -2.0 ± 2.0 kcal/mol, barrier 54.1 ± 2.0 kcal/mol
- C=C(C)C=C=C=O: ΔE = -39.8 ± 2.0 kcal/mol, barrier 56.6 ± 2.0 kcal/mol
- CC1C#CC(O)=C1: ΔE = 19.0 ± 2.0 kcal/mol, barrier 58.1 ± 2.0 kcal/mol
- C=C1C=CC(O)=C1: ΔE = -66.4 ± 2.0 kcal/mol, barrier 65.0 ± 2.0 kcal/mol

C=NC1COC(=N)N(C)C1
- C=NC(CO)CN(C)C#N: ΔE = 13.6 ± 0.7 kcal/mol, barrier 69.2 ± 0.7 kcal/mol
- C=NC(CNC)COC#N: ΔE = 23.4 ± 0.7 kcal/mol, barrier 71.6 ± 0.7 kcal/mol
- C=NC(=C)CN(C)C(N)=O: ΔE = -12.7 ± 0.7 kcal/mol, barrier 83.0 ± 0.7 kcal/mol
- C=NC(=C)CN(C)C(=N)O: ΔE = 4.4 ± 0.7 kcal/mol, barrier 86.8 ± 0.7 kcal/mol

CC1BCC(=S)N1C
- CC1BC=C(S)N1C: ΔE = 4.2 ± 0.6 kcal/mol, barrier 48.2 ± 0.6 kcal/mol
- C=C[BH-]1CC(S)=[N+]1C: ΔE = 15.6 ± 0.6 kcal/mol, barrier 50.5 ± 0.6 kcal/mol
- CC1BC=C([S-])[NH+]1C: ΔE = 12.2 ± 0.6 kcal/mol, barrier 58.8 ± 0.6 kcal/mol